Easiest reactions found, calculated (gas phase, no zero-point energy; reactants and products apart; machine-learned potential)

Reactions of C=[N+](C)[O-].c1ccncc1

| product | reaction energy (kJ/mol) | barrier (kJ/mol) |
|---|---|---|
| CN1C[C@@H]2C=NC=C[C@@H]2O1 | 6 ± 3 | 100 ± 3 |
| CN1C[C@@H]2C=CC=N[C@@H]2O1 | 1 ± 3 | 107 ± 3 |
| CN(O)Cc1ccncc1 | -93 ± 3 | 154 ± 3 |

Reactions of C=[N+](C)[O-].c1ccc(-c2ccccn2)cc1

| product | reaction energy (kJ/mol) | barrier (kJ/mol) |
|---|---|---|
| CN(O)Cc1ccccc1-c1ccccn1 | -88 ± 5 | 160 ± 5 |

Reactions of CCC1=CSC(CO)S1

| product | reaction energy (kJ/mol) | barrier (kJ/mol) |
|---|---|---|
| CCC(=C/[S-])/[S+]=C\CO | 205 ± 3 | 207 ± 3 |
| CC[C@@H]1S[C@H]2CO[C@@H]1S2 | -2 ± 3 | 271 ± 3 |
| C=C1SC=C(CC)S1.O | 41 ± 3 | 294 ± 3 |
| CCC(=S)CS/C=C/O | 76 ± 3 | 299 ± 9 |
| CCC(C=S)S/C=C/O | 84 ± 3 | 301 ± 9 |
| CCC1C=[S+][C-](CO)S1 | 153 ± 3 | 304 ± 3 |
| C=O.CCC1=CSCS1 | 98 ± 3 | 438 ± 3 |